Loss of hydrogen, calculated reaction energy and barrier (gas phase, electronic energies; products apart; closed-shell steps only; machine-learned potential, ±2 kJ/mol)

reaction energy, barrier in kJ/mol
[BH2-]1[SH+]C12CO2 | B1SC12CO2.[H][H] | 70 | 123
C/C=C(\N)NC | C=CC(=N)NC.[H][H] | 109 | 265
CPNC1=C(O)C1 | CP/N=C1C=C\1O.[H][H] | 105 | 329
C[Si](C)(C)COC(=O)OCS | C[Si](C)(C)COC(=O)OC=S.[H][H] | 134 | 364
COC(=O)OCS | COC(=O)OC=S.[H][H] | 134 | 367
CCOC(=O)OCS | CCOC(=O)OC=S.[H][H] | 134 | 367
CSC/C(C)=C(/C)N | C=C(CSC)C(C)=N.[H][H] | 137 | 389
O=C(OCCO)OCCO | O=CCOC(=O)OCCO.[H][H] | 117 | 411
C=C(C)NCC | C=C(C)/N=C/C.[H][H] | 128 | 448
COC(=O)OCCN | COC(=O)OCC=N.[H][H] | 136 | 453